Addition: 6 computed examples (gas phase, electronic energies; relative to separate molecules; closed-shell steps only; ±1 kcal/mol)

barrier, reaction energy in kcal/mol
CC(=O)C[Si](C)(C)Cl.c1ccncc1 | CC(=O)C[Si@](C)(Cl)C[C@H]1C=CCC=N1 | 68.7 | 8.2
C[Si](C)(Cl)Cc1ccco1.S | C[Si](C)(Cl)C[C@H]1C=C[C@H](S)O1 | 40.1 | 0.1
Br.C[Si](C)(Cl)Cc1ccc(Cl)cc1 | C[Si](C)(Cl)C[C@H]1C=CC(Cl)=C[C@@H]1Br | 44.0 | 15.8
C[Si](C)(Cl)Cc1ccco1.c1c[nH]cn1 | C[Si@](Cl)(Cc1ccco1)C[C@H]1C=NCN1 | 72.2 | 8.1
NC1=CC(N)O1.SC1C=CCC1 | N[C@H]1C[C@](N)([C@H]2C=C(S)CC2)O1 | 37.9 | -29.9
Br.COc1ccc(C[Si](C)(C)Cl)cc1 | COC1(Br)C=CC(C[Si](C)(C)Cl)=CC1 | 26.4 | 10.9